Calculated reactions (electronic energies, gas phase; relative to separate molecules; closed-shell steps only; machine-learned potential, ±0.6 kcal/mol)

Start: B.NC(=O)c1ccco1

| product | barrier (kcal/mol) | kind |
|---|---|---|
| BC1C=C(C(N)=O)OC1 | 1.9 | addition |
| BC1(C(N)=O)C=CCO1 | 24.7 | addition |


Start: C=C(OC)ON.OCC#CC=S

| product | barrier (kcal/mol) | kind |
|---|---|---|
| CO/C(=C\SC=C=CCO)ON | 44.6 | addition |